Lowest calculated barriers found (gas phase, electronic energies; ±0.6 kcal/mol)

reactant: C=C=C(NP)C(C)=O
product: C=C/C([NH+]=P)=C(/C)[O-]
reaction energy: -4.6 kcal/mol
barrier: 29.7 kcal/mol

reactant: C=C=C(NP)C(C)=O
product: C=C1/C(=N\P)C1(C)O
reaction energy: 32.8 kcal/mol
barrier: 47.1 kcal/mol

reactant: C=C=C(NP)C(C)=O
product: C#C/C(NP)=C(/C)O
reaction energy: 12.7 kcal/mol
barrier: 51.3 kcal/mol